Calculated reactions, lowest barriers found (electronic energies, gas phase; reactants and products apart; from a machine-learned potential, ±0.5 kcal/mol)

CC#CC(=O)CC(=O)C#CC
1. C=C(C#CC)OC(C)=C=C=O; barrier 40 kcal/mol   ΔE 11 kcal/mol
2. C=C=C=C(O)CC(=O)C#CC; barrier 63 kcal/mol   ΔE 17 kcal/mol
3. C#CC.CC#CC(=O)C=C=O; barrier 73 kcal/mol   ΔE 21 kcal/mol
4. CC#Cc1cc(=O)cc(C)o1; barrier 74 kcal/mol   ΔE -37 kcal/mol
5. CC1=C=C2CC(=O)C1=C(C)O2; barrier 82 kcal/mol   ΔE 73 kcal/mol
6. C=C=C1OC(C#CC)CC1=O; barrier 90 kcal/mol   ΔE 5 kcal/mol


BC(CF)CC(=C)C
1. C[C@@H]1CB[C@H](CF)C1; barrier 13 kcal/mol   ΔE -25 kcal/mol
2. B/C=C(/C)CCCF; barrier 42 kcal/mol   ΔE -5 kcal/mol
3. B=CCF.C=C(C)C; barrier 70 kcal/mol   ΔE 38 kcal/mol


C=CCC(=O)CC=O
1. CC1CC(=O)C=CO1; barrier 46 kcal/mol   ΔE -16 kcal/mol
2. O=C1C=CCC(O)C1; barrier 46 kcal/mol   ΔE -18 kcal/mol
3. O=C1C=COCCC1; barrier 50 kcal/mol   ΔE -7 kcal/mol
4. C=CC.O=C=CC=O; barrier 57 kcal/mol   ΔE 20 kcal/mol
5. CC1CC(=O)CC1=O; barrier 58 kcal/mol   ΔE -25 kcal/mol
6. C=CC/C(O)=C\C=O; barrier 58 kcal/mol   ΔE 4 kcal/mol
7. C=CC/C(O)=C/C=O; barrier 59 kcal/mol   ΔE -5 kcal/mol
8. C=CCC(=O)/C=C\O; barrier 61 kcal/mol   ΔE -5 kcal/mol
9. C=CCC(=O)/C=C/O; barrier 62 kcal/mol   ΔE 3 kcal/mol
10. C=C=O.C=CCC=O; barrier 68 kcal/mol   ΔE 26 kcal/mol
11. C=C/C=C(\O)CC=O; barrier 69 kcal/mol   ΔE 3 kcal/mol


C=C=CC1C=C1.C=N/C(S)=C/C
1. C=C=C[C@@H]1C[C@H]1[C@@H](C)C(=S)N=C; barrier 15 kcal/mol   ΔE -57 kcal/mol
2. C=C1CN=C(S)[C@@H](C)[C@H]1C1C=C1; barrier 21 kcal/mol   ΔE -59 kcal/mol
3. CC1C(S)=NCC/C1=C/C1C=C1; barrier 25 kcal/mol   ΔE -61 kcal/mol